Computed barriers and reaction energies (gas phase, electronic energies; reactants and products apart; closed-shell steps only; from a machine-learned potential)

C[C@H]1[C@@](C)(O)[CH2:1][C@@:2]1(C#N)[Br:3]>>C[C@H]1[C@@](C)(O)[CH:1]=[C:2]1C#N.[BrH:3]
broken C1–H4, C2–Br3; formed Br3–H4
Ea = 59 ± 2 kcal/mol   energy change +20 ± 1 kcal/mol

C[C@@H]1[C@@](Br)(C#N)C[C@:1]1([CH3:2])[OH:3]>>C[C@@H]1[C@@](Br)(C#N)C[C:1]1=[CH2:2].[OH2:3]
broken C1–O3, C2–H4; formed O3–H4
Ea = 74 ± 1 kcal/mol   energy change +19 ± 1 kcal/mol

C[C@@H]1[C@@](Br)(C#N)[CH2:3][C@:1]1(C)[OH:2]>>C[C@H]([C@@](Br)(C#N)[CH3:3])[C:1](C)=[O:2]
broken C1–C3, O2–H4; formed C3–H4
Ea = 78 ± 1 kcal/mol   energy change -14 ± 1 kcal/mol

* * *

O=C1CC[N:1]2[O:2]C=C=[N:3][CH:4]12>>C(C=[O:2])#[N:3].O=C1CC[N:1]=[CH:4]1
broken N1–O2, N3–C4
Ea = 5 ± 1 kcal/mol   energy change -63 ± 1 kcal/mol

* * *

CC[c:1]1c[nH:2][o:3]c1=O>>CC[C:1]1(C=[NH:2])C(=O)[O:3]1
broken N2–O3; formed C1–O3
Ea = 46 ± 2 kcal/mol   energy change +4 ± 1 kcal/mol

CCc1c[nH:1][o:2][c:3]1=O>>CCC(/C=[N:1]\[OH:2])=[C:3]=O
broken N1–H4, O2–C3; formed O2–H4
Ea = 56 ± 1 kcal/mol   energy change +22 ± 1 kcal/mol

CCc1c[nH:1]oc1=[O:2]>>CCc1c[n:1]oc1[OH:2]
broken N1–H3; formed O2–H3
Ea = 108 ± 1 kcal/mol   energy change +2 ± 1 kcal/mol

* * *

Cl[C:2]12C[P:3]1CO2.O[N:1]1CC12CO2>>O[N+:1]1([P:3]2CO[C-:2](Cl)C2)CC12CO2
broken C2–P3; formed N1–P3
Ea = 42 ± 1 kcal/mol   energy change +36 ± 1 kcal/mol

* * *

S=[C:1]1[C@@H:2]2C[C@@H:3]2[N:4]1C#CCl>>S=[C:1]=[CH:2]C/[CH:3]=[N:4]\C#CCl
broken C1–N4, C2–C3
Ea = 36 ± 1 kcal/mol   energy change -8 ± 1 kcal/mol

S=[C:1]1[C@@H:2]2C[C@@H:3]2[N:4]1C#CCl>>C1[CH:2]=[CH:3]1.S=[C:1]=[N:4]C#CCl
broken C1–C2, C3–N4
Ea = 58 ± 1 kcal/mol   energy change +30 ± 1 kcal/mol

S=C1[C@H]2[CH2:1][C@H:2]2[N:3]1C#[C:4]Cl>>S=C(C1[CH:1]=[CH:2]1)[N:3]=C=[CH:4]Cl
broken C1–H5, C2–N3; formed C4–H5
Ea = 61 ± 1 kcal/mol   energy change +3 ± 1 kcal/mol

S=C1N(C#[C:3]Cl)[C@@H]2[C@H:1]1[CH2:2]2>>[S-]C1=[CH:1]C2[N+]1=C=[C:3](Cl)[CH2:2]2
broken C1–C2; formed C2–C3
Ea = 64 ± 2 kcal/mol   energy change +24 ± 2 kcal/mol

S=C1[C@H]2[C@H]([CH2:1]2)[N:2]1C#CCl>>S=C1C2C([CH-:1]2)[NH+:2]1C#CCl
broken C1–H3; formed N2–H3
Ea = 79 ± 1 kcal/mol   energy change +76 ± 1 kcal/mol

* * *

F[CH:1]1C(=[S:3])[O:2]1>>F[CH:1]1C(=[O:2])[S:3]1
broken C1–O2; formed C1–S3
Ea = 22 ± 1 kcal/mol   energy change -14 ± 1 kcal/mol

F[CH:1]1[O:2][C:3]1=S>>F[CH:1]=[O:2].[S+]#[C-:3]
broken C1–C3, O2–C3
Ea = 27 ± 1 kcal/mol   energy change +6 ± 1 kcal/mol

S=[C:4]1[CH:2]([F:1])[O:3]1>>S=[C:4]([F:1])[CH:2]=[O:3]
broken F1–C2, O3–C4; formed F1–C4
Ea = 34 ± 1 kcal/mol   energy change -18 ± 1 kcal/mol

* * *

C[O:1][C@@H:2](CO)[C@@H:3](C)N>>C/[C:3](N)=[CH:2]/CO.C[OH:1]
broken O1–C2, C3–H4; formed O1–H4
Ea = 71 ± 1 kcal/mol   energy change +11 ± 1 kcal/mol

CO[C@H:1]([C@@H](C)N)[CH2:2][OH:3]>>CO[C:1](C(C)N)=[CH2:2].[OH2:3]
broken C1–H4, C2–O3; formed O3–H4
Ea = 78 ± 1 kcal/mol   energy change +7 ± 1 kcal/mol

CO[C@H:1]([C@@H](C)N)[CH2:2][OH:3]>>CO[CH2:1]C(C)N.[CH2:2]=[O:3]
broken C1–C2, O3–H4; formed C1–H4
Ea = 96 ± 1 kcal/mol   energy change +21 ± 1 kcal/mol

* * *

CC1C(F)=[N:3][O:2][CH2:1]1>>CC(C(F)=[NH:3])[CH:1]=[O:2]
broken C1–H4, O2–N3; formed N3–H4
Ea = 53 ± 2 kcal/mol   energy change -35 ± 1 kcal/mol

C[CH:1]1C[O:2]N=C1F>>C[C:1]1=C(F)[N-][OH+:2]C1
broken C1–H3; formed O2–H3
Ea = 72 ± 1 kcal/mol   energy change +60 ± 1 kcal/mol

C[CH:1]1C(F)=N[O:3][CH2:2]1>>C[C:1](=C(F)N=[O:3])[CH3:2]
broken C1–H4, C2–O3; formed C2–H4
Ea = 78 ± 1 kcal/mol   energy change +18 ± 1 kcal/mol

C[CH:1]1[CH2:2][O:3]N=[C:4]1F>>C[C:1](=[CH2:2])[CH:4](F)N=[O:3]
broken C1–H5, C2–O3; formed C4–H5
Ea = 87 ± 1 kcal/mol   energy change +24 ± 1 kcal/mol

* * *

C=CC(=[O:1])[O:2][C:3](P)(CO)[CH3:4]>>C=CC([OH:1])=[O:2].OC[C:3](P)=[CH2:4]
broken O2–C3, C4–H5; formed O1–H5
Ea = 50 ± 1 kcal/mol   energy change +16 ± 1 kcal/mol

CC(CO)(OC(C=[CH2:1])=[O:2])[PH2:3]>>CC1(CO)O/C(=C\[CH3:1])[O:2][PH:3]1
broken P3–H4; formed C1–H4, O2–P3
Ea = 55 ± 2 kcal/mol   energy change -4 ± 1 kcal/mol

C=CC(=O)[O:1][C:2](C)(CO)[PH2:3]>>C=CC(=O)[OH:1].C[C:2](CO)=[PH:3]
broken O1–C2, P3–H4; formed O1–H4
Ea = 60 ± 1 kcal/mol   energy change +13 ± 1 kcal/mol

CC(P)(C[OH:3])OC(=O)[CH:2]=[CH2:1]>>CC1(P)C[O:3][CH2:1][CH2:2]C(=O)O1
broken O3–H4; formed C1–O3, C2–H4
Ea = 63 ± 1 kcal/mol   energy change -2 ± 1 kcal/mol

CC(CO)(OC(C=[CH2:1])=[O:2])[PH2:3]>>CC1(CO)O/C(=C/[CH3:1])[O:2][PH:3]1
broken P3–H4; formed C1–H4, O2–P3
Ea = 64 ± 2 kcal/mol   energy change -5 ± 1 kcal/mol

C=CC(=O)O[C:1](C)(P)[CH2:2][OH:3]>>C=CC(=O)O[CH:1](C)P.[CH2:2]=[O:3]
broken C1–C2, O3–H4; formed C1–H4
Ea = 79 ± 1 kcal/mol   energy change +21 ± 1 kcal/mol

* * *

CC(=N)[C:1]1(C)[NH:2][C:3](=N)[O:4]1>>CC(=N)[C:1](C)=[NH:2].N=[C:3]=[O:4]
broken C1–O4, N2–C3
Ea = 35 ± 1 kcal/mol   energy change -6 ± 1 kcal/mol

CC(=N)[C:1]1(C)[NH:2][C:3](=N)[O:4]1>>CC(=N)[C:1](C)=[O:4].N=[C:3]=[NH:2]
broken C1–N2, C3–O4
Ea = 41 ± 1 kcal/mol   energy change +9 ± 1 kcal/mol

* * *

C[C@@H]1[C@@H:3]2[NH:4][O:5][C@H:6]12.O=[C:1]1C=N[PH:2]1>>C[C@H]([C@@H:3]1[PH:2]N=C[C:1](=O)[NH:4]1)[CH:6]=[O:5]
broken C1–P2, C3–C6, N4–O5; formed C1–N4, P2–C3
Ea = 11 ± 1 kcal/mol   energy change -125 ± 1 kcal/mol

C[C@@H]1[C@@H:2]2[NH:3][O:4][C@H:5]12.O=C1C=N[PH:1]1>>C[C@H]([C@H:2]([P:1]1N=CC1=O)[NH2:3])[CH:5]=[O:4]
broken P1–H6, C2–C5, N3–O4; formed P1–C2, H6–N3
Ea = 24 ± 1 kcal/mol   energy change -98 ± 1 kcal/mol

* * *

OC1C[N:1]2[CH2:2][C:3]2=N1>>OC(C[N:1]=[CH2:2])[N+]#[C-:3]
broken N1–C3, C2–C3
Ea = 17 ± 1 kcal/mol   energy change -25 ± 1 kcal/mol

C1C2=[N:3][CH:2]([OH:1])CN12>>C1C(=[NH:3])N1C[CH:2]=[O:1]
broken O1–H4, C2–N3; formed N3–H4
Ea = 39 ± 1 kcal/mol   energy change -13 ± 1 kcal/mol